Calculated reactions (gas phase, electronic energies; closed-shell steps only; machine-learned potential)

reactant: CO[C@@H:1]1C(=O)[C@H:2]1N
product: CO/[CH:1]=C(/[O-])[CH:2]=[NH2+]
bonds: broken C1–C2
barrier: 6 ± 1 kcal/mol

reactant: CO[C@@H]1[C:1](=O)[C@H:2]1N
product: COC([CH:1]=O)[C:2]N
bonds: broken C1–C2, C2–H3; formed C1–H3
barrier: 46 ± 1 kcal/mol

reactant: CO[C@@H:1]1[C:2](=O)[C@H:3]1N
product: CO/[C:1]([CH:2]=O)=[CH:3]/N
bonds: broken C1–H4, C2–C3; formed C2–H4
barrier: 56 ± 1 kcal/mol


reactant: C=CC[C@@H:1]1CC[O:2][C@H:3]1C
product: C=CC/[C:1](CC[OH:2])=[CH:3]\C
bonds: broken C1–H4, O2–C3; formed O2–H4
barrier: 85 ± 1 kcal/mol

reactant: C=CC[C@H]1[C@H](C)[O:3][CH2:2][CH2:1]1
product: C=CC[C@@H]([C@H](C)[OH:3])[CH:1]=[CH2:2]
bonds: broken C1–H4, C2–O3; formed O3–H4
barrier: 86 ± 1 kcal/mol

reactant: C[C@H]1[C@H](C[CH:2]=[CH2:1])C[CH2:3][O:4]1
product: C[C@H]1[C@@H]2C[C@@H:2]([CH2:1][CH2:3]C2)[O:4]1
bonds: broken C3–O4; formed C1–C3, C2–O4
barrier: 88 ± 1 kcal/mol

reactant: C=CC[C@@H]1C[CH2:1][O:2][C@H:3]1C
product: C=CCC(C[CH3:1])[C:3](C)=[O:2]
bonds: broken C1–O2, C3–H4; formed C1–H4
barrier: 91 ± 2 kcal/mol

reactant: C[C@@H]1OC[CH2:3][C@H]1C[CH:2]=[CH2:1]
product: C[C@@H]1OC[C@@H:3]2[C@H]1C[CH2:2][CH2:1]2
bonds: broken C3–H4; formed C1–C3, C2–H4
barrier: 104 ± 1 kcal/mol


reactant: NS[S:1][C:2](=O)C#[C:3]F
product: NS[S:1][C:3](F)=C=[C:2]=O
bonds: broken S1–C2; formed S1–C3
barrier: 36 ± 1 kcal/mol

reactant: N[S:1][S:2]C(C#CF)=[O:3]
product: N[S:1][O:3]C(C#CF)=[S:2]
bonds: broken S1–S2; formed S1–O3
barrier: 40 ± 1 kcal/mol

reactant: FC#CC([S:3][S:2][NH2:1])=[O:4]
product: FC#CC(=[S:3])[OH:4].[NH:1]=[S:2]
bonds: broken N1–H5, S2–S3; formed O4–H5
barrier: 43 ± 2 kcal/mol

reactant: NSS[C:1](C#[C:3]F)=[O:2]
product: NSS[C:1]#C[C:3](F)=[O:2]
bonds: broken C1–O2; formed O2–C3
barrier: 60 ± 1 kcal/mol


reactant: C#CC(C(Cl)=[C:2]=S)=[O:1]
product: C#CC1=C(Cl)[C:2](=S)[O:1]1
bonds: formed O1–C2
barrier: 22 ± 1 kcal/mol

reactant: O=[C:2](C#[CH:1])[C:3](Cl)=C=[S:4]
product: O=[C:2]=C=[CH:1][S:4]C#[C:3]Cl
bonds: broken C2–C3; formed C1–S4
barrier: 34 ± 1 kcal/mol

reactant: O=C(C(Cl)=[C:3]=[S:4])[C:2]#[CH:1]
product: O=C1C(Cl)=[C:3]2[C:2]1=[CH:1][S:4]2
bonds: formed C1–S4, C2–C3
barrier: 58 ± 2 kcal/mol

reactant: S=[C:4]=C(Cl)C([C:2]#[CH:1])=[O:3]
product: S=[C:4]1C(Cl)=C2[C:2](=[CH:1]1)[O:3]2
bonds: formed C1–C4, C2–O3
barrier: 73 ± 1 kcal/mol